Lowest calculated barriers found (gas phase, electronic energies; products apart; from a machine-learned potential)

{
  "reactant": "CCOC(N)C(N)=O",
  "reactions_kcal_mol": [
    {
      "product": "CCOC(N)C(=N)O",
      "barrier": 50.9,
      "reaction_energy": 15.2,
      "error": 0.6,
      "type": "[1,3] hydrogen shift"
    },
    {
      "product": "CCO.N=CC(N)=O",
      "barrier": 60.1,
      "reaction_energy": 16.4,
      "error": 0.6,
      "type": "loss of ethanol"
    },
    {
      "product": "CC=O.N/C=C(\\N)O",
      "barrier": 65.0,
      "reaction_energy": 32.3,
      "error": 0.6,
      "type": "loss of acetaldehyde"
    },
    {
      "product": "C=C.NC(=O)C(N)O",
      "barrier": 70.6,
      "reaction_energy": 14.6,
      "error": 0.6,
      "type": "loss of ethylene"
    },
    {
      "product": "CCO/C(N)=C(/N)O",
      "barrier": 74.9,
      "reaction_energy": 24.2,
      "error": 0.6,
      "type": "[1,3] hydrogen shift"
    },
    {
      "product": "N[C@@H]1OCC[C@]1(N)O",
      "barrier": 81.1,
      "reaction_energy": 7.3,
      "error": 0.6
    }
  ]
}

* * *

{
  "reactant": "C[C@@H]1NC(=C=C=C=O)C2=C[C@@H]21",
  "reactions_kcal_mol": [
    {
      "product": "CC1C=CC2=C(N1)C2=C=C=O",
      "barrier": 10.6,
      "reaction_energy": -33.2,
      "error": 0.8,
      "type": "[1,5] shift of a group"
    },
    {
      "product": "C[C@@H]1N=C(C#CC=O)C2=C[C@@H]21",
      "barrier": 46.3,
      "reaction_energy": -9.2,
      "error": 0.8,
      "type": "[1,5] hydrogen shift"
    },
    {
      "product": "C[C@@H]1N=C(C=C=C=O)C2=C[C@@H]21",
      "barrier": 54.3,
      "reaction_energy": -15.5,
      "error": 2.1,
      "type": "[1,3] hydrogen shift"
    },
    {
      "product": "CC1NC(C=C=C=O)=C2C=C21",
      "barrier": 95.7,
      "reaction_energy": 2.8,
      "error": 0.8,
      "type": "[1,5] hydrogen shift"
    }
  ]
}

* * *

{
  "reactant": "CNCC1=C(C)CS1",
  "reactions_kcal_mol": [
    {
      "product": "C=C(C)C(=S)CNC",
      "barrier": 28.9,
      "reaction_energy": -2.1,
      "error": 0.6,
      "type": "ring opening"
    },
    {
      "product": "[CH2-]C1=C(C[NH2+]C)SC1",
      "barrier": 53.3,
      "reaction_energy": 51.6,
      "error": 0.6,
      "type": "[1,5] hydrogen shift"
    }
  ]
}